Calculated start, saddle point and product (electronic energies, gas phase; ±0.03 eV)

C[C@@H]1C[C@@](C)(Cl)CCP1C → C=C1CCP(C)C(C)C1.Cl (loss of hydrogen chloride)

Start (Å)
C 0.152 -2.313 1.475
C 0.668 -1.099 0.707
C -0.131 0.145 1.085
C 0.274 1.444 0.396
C -0.578 2.595 0.898
Cl 1.991 1.825 0.863
C 0.204 1.346 -1.124
C 1.058 0.239 -1.730
P 0.744 -1.469 -1.107
C -1.040 -1.663 -1.527
H 0.727 -3.207 1.235
H 0.220 -2.142 2.550
H -0.895 -2.510 1.239
H 1.711 -0.932 0.990
H -0.065 0.294 2.166
H -1.190 -0.017 0.858
H -0.486 2.696 1.978
H -0.272 3.531 0.433
H -1.623 2.407 0.652
H 0.498 2.311 -1.544
H -0.847 1.195 -1.382
H 0.928 0.218 -2.813
H 2.113 0.447 -1.548
H -1.692 -0.895 -1.114
H -1.386 -2.637 -1.184
H -1.133 -1.648 -2.614

Saddle point (Å), 2.08 eV above the start
C 0.065 -2.359 1.401
C 0.511 -1.090 0.682
C -0.435 0.061 1.022
C -0.249 1.350 0.320
C -0.485 2.557 1.013
Cl 2.402 1.738 1.204
C 0.090 1.391 -1.120
C 1.078 0.344 -1.626
P 0.759 -1.396 -1.123
C -0.971 -1.627 -1.716
H 0.764 -3.172 1.215
H 0.016 -2.193 2.478
H -0.923 -2.680 1.067
H 1.500 -0.792 1.043
H -0.446 0.244 2.098
H -1.465 -0.226 0.751
H 0.680 2.550 1.294
H -0.653 3.444 0.414
H -1.031 2.491 1.946
H 0.413 2.399 -1.376
H -0.887 1.245 -1.606
H 1.118 0.385 -2.716
H 2.068 0.601 -1.243
H -1.683 -0.873 -1.379
H -1.330 -2.605 -1.398
H -0.959 -1.625 -2.806

Product (Å), 0.76 eV from the start
C -0.086 -2.283 1.407
C 0.313 -0.981 0.720
C -0.741 0.107 0.963
C -0.399 1.426 0.330
C -0.254 2.541 1.058
Cl 3.173 1.727 1.404
C -0.227 1.424 -1.162
C 0.878 0.466 -1.623
P 0.729 -1.287 -1.061
C -0.916 -1.734 -1.761
H 0.660 -3.060 1.247
H -0.198 -2.131 2.481
H -1.041 -2.648 1.025
H 1.259 -0.640 1.155
H -0.876 0.241 2.039
H -1.700 -0.238 0.563
H 1.915 1.924 1.211
H -0.020 3.489 0.592
H -0.393 2.532 2.131
H -0.007 2.435 -1.507
H -1.174 1.127 -1.621
H 0.936 0.455 -2.712
H 1.847 0.821 -1.264
H -1.726 -1.057 -1.495
H -1.178 -2.739 -1.436
H -0.824 -1.756 -2.847

Bond lengths, start to saddle to product (Å; atoms in order): C4–Cl6 1.82, 2.82, 3.74; C5–H17 1.09, 1.20, 2.26; Cl6–H17 2.85, 1.91, 1.29